Isomers by computed energy, kcal/mol (gas phase, no zero-point energy; best shapes found; machine-learned potential)

| isomer | energy |
|---|---|
| COC(C)(Br)OCC(C)(C)Cl | 0.0 |
| COC(C)(Cl)OCC(C)(C)Br | 0.3 ± 0.8 |
| COC(CBr)OCC(C)(C)Cl | 7.9 ± 0.8 |

| isomer | energy |
|---|---|
| C[Si](C)(C)C1NCCOC1=O | 0.0 |
| C=CNC(C(=O)O)[Si](C)(C)C | 0.5 ± 0.8 |
| C[Si](C)(C)C1N=CCC1(O)O | 3.5 ± 0.8 |
| C=CN1C([Si](C)(C)C)C1(O)O | 36.8 ± 0.8 |
| [CH-]=C[NH2+]C(C(=O)O)[Si](C)(C)C | 65.4 ± 0.8 |

| isomer | energy |
|---|---|
| CC1C=C(C(=N)CN)S1 | 0.0 |
| CC1=C/C(=C(\N)CN)S1 | 2.0 ± 0.6 |
| CC(=S)C=C=C(N)CN | 10.6 ± 0.7 |
| C[C@@H]1C=C([C@]2(N)CN2)S1 | 15.6 ± 0.6 |
| CC1=[S+][C-](C(=N)CN)C1 | 35.8 ± 0.6 |

| isomer | energy |
|---|---|
| C/C=C/CCCC=C=O | 0.0 |
| C/C=C/CCC1CC1=O | 18.2 ± 0.4 |
| C/C=C/CCC1C=C1O | 40.9 ± 0.4 |
| C/C=C/CC/C=C\[C]O | 46.6 ± 0.4 |

| isomer | energy |
|---|---|
| C#CO[Si@@]1(C=C)OCC[C@@H]1C | 0.0 |
| C=C1O[Si@@H]2C(=C)OC[C@H]1[C@@H]2C | 4.4 ± 0.8 |
| C#CO[Si@@H]1C(=C)OCC[C@@H]1C | 39.9 ± 0.8 |
| C#CO[Si@H](C=C)[C@@H](C)CC=O | 40.8 ± 0.8 |
| C#CO[Si@H](C(C)=O)[C@@H](C)C=C | 41.3 ± 0.8 |
| C#CO[Si@H](C(=C)O)[C@@H](C)C=C | 47.6 ± 0.8 |

| isomer | energy |
|---|---|
| N[C@@H]1N[SiH2]O[C@@H]1O | 0.0 |
| NC(C=O)N[SiH2]O | 1.1 ± 0.5 |
| NC(N[SiH3])C(=O)O | 22.6 ± 0.5 |
| NC1N([SiH3])C1(O)O | 56.8 ± 0.5 |

| isomer | energy |
|---|---|
| N=CC1(N)CCC=C1S | 0.0 |
| N=CC1(N)CCCC1=S | 0.1 ± 0.6 |
| CCCC(=S)C(=N)C=N | 10.9 ± 0.6 |
| N=C/C(N)=C/CCC=S | 12.5 ± 0.6 |
| N=C=C(N)CCCC=S | 31.3 ± 0.6 |

| isomer | energy |
|---|---|
| BNC(=C)C | 0.0 |
| CC1CBN1 | 1.4 ± 0.3 |
| BN=C(C)C | 3.5 ± 0.3 |
| CC1=[NH+][BH2-]C1 | 20.5 ± 0.3 |

| isomer | energy |
|---|---|
| CNC/C=[NH+]/P[O-] | 0.0 |
| CNC/C=[NH+]\P[O-] | 6.1 ± 0.5 |
| CNCC1NOP1 | 45.3 ± 0.5 |
| CNCC1[NH2+]O[P-]1 | 88.3 ± 0.5 |

| isomer | energy |
|---|---|
| CN=C=C(C)/C(F)=C\C=O | 0.0 |
| CN=C=C=C(F)/C=C\OC | 33.0 ± 0.7 |
| C=NC#CC(F)/C=C\OC | 39.1 ± 0.7 |
| C=N[C]/C=C(F)/C=C\OC | 40.8 ± 0.7 |